Isomers, calculated energies in kcal/mol (electronic energies, gas phase; best shapes found; machine-learned potential, ±0.6 kcal/mol)

C=C=C([O-])/C(F)=[NH+]/C < C=C1C(=O)C1(F)NC < CN/C(F)=C1\[C]OC1
0.0, 2.7, 21.6

CSN1C=CNC=C1 < CSN1[C@@H]2C=NC[C@@H]21 < CSN1C=CN[C]C1
0.0, 13.0, 32.9

C[C@@H]1[C@H](C#N)P1C < CC1C=C2N=P21C < C#C/N=P(/C)=C\C
0.0, 49.4, 51.0

CC1=CCCC(C)N1C < C/C=C1/CCC(C)N1C < C=CCC/C=C(/C)NC < C[C@@H]1[C@H]2CC[C@@]2(C)N1C
0.0, 4.2, 19.6, 28.2

CC1COC(C)(C)N1C < CC(C)N(C)C(C)C=O < C=C(C)N(C)C(C)(C)O < C=C(C)N(C)C(C)CO < C=CCOC(C)(C)NC
0.0, 9.0, 9.1, 13.2, 18.1

CC(=S)COC(=O)C(=O)F < C=C(S)COC(=O)C(=O)F < C=C1COC(O)(C(=O)F)S1 < C=C(CO)SC(=O)C(=O)F
0.0, 3.9, 4.9, 9.3

CCC(C)C(=O)CC(C)=O < C=C(OC(C)=O)C(C)CC < C=C(O)C(CC)CC(C)=O < CC/C(C)=C1\COC(C)O1 < CC/C(C)=C1/COC(C)O1 < CC/C(C)=C1\CC(C)(O)O1
0.0, 4.8, 9.8, 18.0, 18.1, 21.1

CC(=O)OC(C)(O)CC=O < CC1(O)CCOCC(=O)O1 < C=C(O)OC(C)(O)CC=O < C=C(O)O[C@@]1(C)C[C@H](O)O1
0.0, 10.9, 26.0, 35.9

CN/N=C(/C)C(C)S < C/N=N/[C@@H](C)[C@H](C)S < C=NN[C@@H](C)[C@H](C)S < C/[NH+]=N/[C@@H](C)[C@H](C)[S-]
0.0, 0.1, 1.6, 24.1

COCC(C)N=N < CO[C@@H]1[C@H](C)N1N < COC1[C-](C)N1[NH3+]
0.0, 11.4, 72.2